Isomers by computed energy, kcal/mol (electronic energies, gas phase; best shapes found; ±0.6 kcal/mol)

CCC1(C)OCN(CCl)S1 < CCC(C)(S)OC/C=N/Cl < CCC1(C)OCCN(Cl)S1 < C=C(CC)SN(Cl)CCO < C/C=C(/C)OCCN(S)Cl
0, 23, 25, 36, 45

C=C/C(=C\NNC)SC < CNNC1CC=C1SC < CSC1=CC[NH+](C)N[CH-]1
0, 10, 38

CC(=C=S)C(=O)C#N < CC#CC(=S)N=C=O < CC1=C(SC#N)C1=O < CC1=C(OC#N)C1=S < C=C1C(S)=C1OC#N
0, 8, 26, 51, 69

S=C1NC/N=C\SCO1 < C=NC1SCOC(=N)S1 < C/N=C/SC(=N)OC=S < S=C1NC/N=C/SCO1 < C=[N+]1C(=N)OCSC1[S-]
0, 9, 12, 17, 36